Calculated relative energies of isomers, kcal/mol (gas phase, electronic energies; best shapes found)

NC1CCC(Cl)=C1CF  0.0
FC[C@@]12N[C@@H]1CC[C@H]2Cl  11.5 ± 0.6
CC/C(Cl)=C(\C=N)CF  12.5 ± 0.6
N=CCC/C(Cl)=C/CF  15.0 ± 0.6

C1CCSSNC1  0.0
C=CCCSSN  12.7 ± 0.5
S=NCCCCS  37.1 ± 2.1

COC(O)C(=N)NO  0.0
CO/N=C(/CO)NO  38.1 ± 0.6
CON/C(=C/O)NO  49.2 ± 0.6

CC1=CC=N[C@@]12C[C@H]2C  0.0
C=CCC1=C(C)CC=N1  0.1 ± 0.6
C=CCC1=NC=CC1C  1.0 ± 0.6
C[C@@]12C[C@H]3C[C@@H]1CC2=N3  28.5 ± 0.6

C=C1C=NNCC1O  0.0
C=C/C=N\N=C\CO  16.7 ± 0.6
C=N/N=C\C(=C)CO  19.5 ± 0.6
C=C1CN=NCCO1  25.5 ± 0.6
C=C1C=NN1CCO  34.8 ± 0.6
C=C=C/N=N\CCO  48.2 ± 0.6
CC1=CN1/N=C/CO  65.8 ± 0.6

N#CCC=C=C(N)F  0.0
N=C=CC=C=C(N)F  21.9 ± 0.6
N=C(F)C1=C[C@@H]2N[C@H]12  27.4 ± 0.6
NC(F)=C=CC1C=N1  41.5 ± 0.6
C#CC(N)(F)N1C=C1  76.0 ± 0.6